Easiest reactions found, calculated (electronic energies, gas phase; reactants and products apart; closed-shell steps only; machine-learned potential, ±3 kJ/mol)

From C#CP(N)CN.CC1(C)N=C1S
  C=C(N1C(=S)C1(C)C)P(N)CN   barrier 88 kJ/mol; ΔE = -173 kJ/mol  (addition)
  CC1(C)C(=S)N1/C=C/P(N)CN   barrier 106 kJ/mol; ΔE = -160 kJ/mol  (addition)
  CC1(C)N=C1S/C=C/P(N)CN   barrier 196 kJ/mol; ΔE = -142 kJ/mol  (addition)

From CCCC(N)(CC)CCN
  CCCC(=N)CC.CCN   barrier 411 kJ/mol; ΔE = +61 kJ/mol
  CC.CC/C=C(\N)CCN   barrier 435 kJ/mol; ΔE = +69 kJ/mol  (loss of ethane)

From O=NC#CC1CCCS1
  [O-][N+]#C[C@H]1[C@@H]2CCS[C@H]12   barrier 166 kJ/mol; ΔE = -101 kJ/mol
  O=NC=C=CCCC=S   barrier 185 kJ/mol; ΔE = +21 kJ/mol
  N#CC(=O)C1CCCS1   barrier 269 kJ/mol; ΔE = -370 kJ/mol  ([1,3] shift of a group)